Computed reactant, transition state and product (gas phase, electronic energies; machine-learned potential, ±0.6 kcal/mol)

CC1OCNC(=O)C1=O → CC1OCN=C(O)C1=O ([1,3] hydrogen shift)

Reactant (Å):
C 1.864 -0.905 0.911
C 0.905 -0.086 0.082
O 0.161 0.760 0.949
C -0.721 1.559 0.222
N -1.740 0.742 -0.409
C -1.504 -0.511 -0.882
O -2.346 -1.228 -1.367
C -0.035 -0.967 -0.737
O 0.337 -1.975 -1.275
H 2.552 -0.247 1.435
H 1.311 -1.494 1.640
H 2.421 -1.579 0.266
H 1.455 0.537 -0.639
H -1.203 2.241 0.916
H -0.165 2.133 -0.528
H -2.692 1.065 -0.455

Transition state (Å), 45.0 kcal/mol above it:
C 1.949 -0.852 0.850
C 0.892 -0.097 0.087
O 0.180 0.734 0.995
C -0.724 1.590 0.350
N -1.672 0.829 -0.435
C -1.430 -0.388 -0.841
O -2.455 -0.853 -1.439
C -0.086 -1.031 -0.625
O 0.186 -2.137 -1.014
H 2.655 -0.155 1.290
H 1.486 -1.437 1.641
H 2.475 -1.530 0.181
H 1.349 0.530 -0.694
H -1.248 2.143 1.123
H -0.186 2.289 -0.302
H -2.772 0.409 -1.037

Product (Å), at 5.3 kcal/mol:
C 1.951 -0.890 0.834
C 0.918 -0.059 0.117
O 0.270 0.786 1.051
C -0.634 1.657 0.414
N -1.662 1.008 -0.365
C -1.446 -0.182 -0.753
O -2.360 -0.879 -1.438
C -0.138 -0.907 -0.567
O 0.047 -2.025 -0.979
H 2.694 -0.239 1.287
H 1.475 -1.480 1.613
H 2.436 -1.565 0.134
H 1.391 0.556 -0.665
H -1.113 2.227 1.204
H -0.095 2.347 -0.248
H -3.136 -0.309 -1.512

Bond lengths, start to saddle to product (Å; atoms in order): N5–H16 1.01, 1.32, 2.28; O7–H16 2.49, 1.36, 0.96


C/C=N/C(C)=C(/C)NN → CC/N=C(C)\C(C)=N\N ([1,5] hydrogen shift)

Reactant (Å):
C 2.524 2.392 0.448
C 1.921 1.184 -0.188
N 0.771 0.757 0.170
C 0.194 -0.371 -0.438
C 0.863 -1.000 -1.621
C -0.947 -0.827 0.145
C -1.772 -1.978 -0.331
N -1.372 -0.259 1.349
N -2.780 -0.072 1.444
H 1.846 2.796 1.195
H 2.736 3.158 -0.300
H 3.473 2.139 0.923
H 2.512 0.688 -0.960
H 1.844 -1.401 -1.357
H 1.019 -0.261 -2.411
H 0.276 -1.810 -2.036
H -2.737 -1.632 -0.696
H -1.973 -2.648 0.504
H -1.281 -2.538 -1.118
H -0.829 0.575 1.540
H -3.034 0.847 1.096
H -3.025 -0.109 2.423

Transition state (Å), 31.8 kcal/mol above it:
C 1.583 2.574 1.079
C 1.248 1.158 0.693
N 0.956 0.948 -0.619
C 0.385 -0.186 -1.000
C 0.268 -0.409 -2.485
C -0.365 -0.987 -0.105
C -1.434 -1.901 -0.630
N -0.273 -0.757 1.219
N -1.411 -1.126 1.955
H 0.877 3.267 0.624
H 2.585 2.843 0.743
H 1.548 2.701 2.161
H 1.880 0.400 1.163
H 0.748 -1.341 -2.786
H 0.763 0.414 -2.991
H -0.769 -0.450 -2.819
H -2.356 -1.364 -0.863
H -1.667 -2.661 0.112
H -1.097 -2.381 -1.544
H 0.226 0.418 1.292
H -2.239 -0.619 1.658
H -1.226 -0.914 2.924

Product (Å), at -3.3 kcal/mol:
C 1.226 2.921 0.650
C 1.028 1.422 0.801
N 1.205 0.786 -0.493
C 0.527 -0.236 -0.838
C 0.753 -0.799 -2.217
C -0.475 -0.962 -0.000
C -1.804 -1.347 -0.584
N -0.116 -1.278 1.192
N -0.995 -2.041 1.927
H 0.473 3.342 -0.014
H 2.205 3.132 0.226
H 1.147 3.418 1.617
H 1.781 1.013 1.476
H 0.909 -1.877 -2.176
H 1.624 -0.319 -2.652
H -0.105 -0.616 -2.865
H -2.618 -0.881 -0.022
H -1.946 -2.429 -0.532
H -1.897 -1.031 -1.617
H 0.055 1.204 1.248
H -1.974 -1.857 1.749
H -0.775 -1.942 2.904

Changing bonds at start, saddle and product (Å; atoms numbered as listed): N8–H20 1.01, 1.28, 2.49; C2–H20 3.30, 1.40, 1.09